Isomers by computed energy, kcal/mol (electronic energies, gas phase; best shapes found; from a machine-learned potential, ±0.6 kcal/mol)

| isomer | energy |
|---|---|
| O=CC(=O)c1nsc(F)n1 | 0 |
| [O-]c1co[n+]2c(F)snc12 | 85 |
| FC(=S)N1OC=C2ON=C21 | 135 |

| isomer | energy |
|---|---|
| N=N/C(C=O)=C\CN | 0 |
| NCC1NN=C1C=O | 2 |
| NCC1N=N/C1=C/O | 13 |
| O=C[C@@]12NC[C@@H]1NN2 | 21 |

| isomer | energy |
|---|---|
| C=C1[C@H](C)CN[C@@H]1C | 0 |
| C=CC(=C)C(C)CN | 12 |
| C=NC(C)C(=C)CC | 13 |

| isomer | energy |
|---|---|
| [NH3+][BH-]1CC(=O)C[SiH2]1 | 0 |
| C[BH-]1OC(=[NH2+])C[SiH2]1 | 1 |
| NC1(O)CB[SiH2]C1 | 29 |

| isomer | energy |
|---|---|
| COC1=NOCC(=S)C=C1F | 0 |
| COC1=NOCC(S)=C=C1F | 35 |
| COC1=[NH+]OCC([S-])=C=C1F | 48 |

| isomer | energy |
|---|---|
| O=C(Cl)SCBr | 0 |
| O=C(CBr)SCl | 8 |
| S=C(Cl)OCBr | 18 |
| [CH2-][S+](Br)C(=O)Cl | 37 |